Lowest calculated barriers found (electronic energies, gas phase; products apart; ±0.6 kcal/mol)

Reactions of CC[C@@](O)(Br)[C@@H](O)CO

| product | barrier (kcal/mol) | reaction energy (kcal/mol) |
|---|---|---|
| Br.CCC(=O)C(O)CO | 31 | 7 |
| CC[C@](O)(CO)[C@H](O)Br | 61 | -1 |
| CCC(O)(Br)/C=C/O.O | 80 | 12 |
| CC/C(Br)=C(/O)CO.O | 85 | 14 |
| CC.O=C(Br)C(O)CO | 90 | 11 |
| CCC(=O)Br.OCCO | 91 | 11 |